Calculated barriers (gas phase, no zero-point energy; relative to the pair in contact; machine-learned potential, ±0.03 eV)

COC(=O)/C=C\[CH2:1]C#[C-:2].[FH:3]>>CO/C([O-])=C\C=[CH:1]\C#[CH:2].[FH:3]
broken C1–H4, H5–F3; formed C2–H5, H4–F3
activation energy 0.94 eV

COC(=O)/C=C\CC#[C-:1].[FH:2]>>COC(=O)/C=C\C/[C-]=[CH:1]/[F:2]
broken H3–F2; formed C1–H3, C1–F2
activation energy 1.34 eV

CC#C[CH2:1][O:2][O-:3].[NH3:4]>>CC#C[CH:1]=[O:2].[NH3:4].[OH-:3]
broken C1–H5, O2–O3, H6–N4; formed O3–H6, H5–N4
activation energy 1.15 eV